Calculated reactions, lowest barriers found (electronic energies, gas phase; reactants and products apart)

CC(C)(Cl)C(=O)[SiH2]C(=O)F
1. CC(C)(Cl)C(=O)[SiH2]F.[C-]#[O+]; activation energy 64 ± 3 kJ/mol   reaction energy -131 ± 3 kJ/mol
2. CC(C)(Cl)C(=O)[SiH]=C=O.F; activation energy 221 ± 3 kJ/mol   reaction energy 112 ± 3 kJ/mol
3. C=C(C)C(=O)[SiH2]C(=O)F.Cl; activation energy 227 ± 3 kJ/mol   reaction energy 76 ± 3 kJ/mol
4. CC(C)(Cl)C(=O)/[SiH]=C(\O)F; activation energy 278 ± 3 kJ/mol   reaction energy 153 ± 3 kJ/mol
C[C@@H]1NC=C(F)[C@]1(O)S
1. CC1NC=C(F)C1=O.S; activation energy 137 ± 3 kJ/mol   reaction energy 7 ± 3 kJ/mol
2. CC1NC=C(F)C1=S.O; activation energy 159 ± 3 kJ/mol   reaction energy -5 ± 3 kJ/mol
3. C[C@@H]1N[C@@H]2S[C@@]1(O)[C@@H]2F; activation energy 166 ± 3 kJ/mol   reaction energy -9 ± 3 kJ/mol
4. CC1N=CC(F)=C1O.S; activation energy 171 ± 3 kJ/mol   reaction energy 34 ± 3 kJ/mol
5. Cc1[nH]cc(F)c1S.O; activation energy 222 ± 3 kJ/mol   reaction energy -42 ± 3 kJ/mol
6. C[C@@H]1NC[C@]2(F)S[C@]12O; activation energy 237 ± 3 kJ/mol   reaction energy -31 ± 3 kJ/mol
C=C(F)CNN.OC=C=C(Cl)Cl
1. NNC[C@@]1(F)CC(=C(Cl)Cl)[C@H]1O; activation energy 95 ± 4 kJ/mol   reaction energy -169 ± 4 kJ/mol
2. CC(F)(CNN)OC=C=C(Cl)Cl; activation energy 194 ± 4 kJ/mol   reaction energy -98 ± 4 kJ/mol
CSC(=C(C)C)C(C)S
1. CS[C@@]1(C(C)C)S[C@@H]1C; activation energy 199 ± 3 kJ/mol   reaction energy -7 ± 3 kJ/mol
2. C=C(C)/C(=C/C)SC.S; activation energy 210 ± 3 kJ/mol   reaction energy 77 ± 3 kJ/mol
3. C=C(C)/C(=C\C)SC.S; activation energy 237 ± 3 kJ/mol   reaction energy 80 ± 3 kJ/mol
4. C=CC(SC)=C(C)C.S; activation energy 254 ± 3 kJ/mol   reaction energy 81 ± 3 kJ/mol
5. C.C=C(C)C(=S)C(C)S; activation energy 279 ± 3 kJ/mol   reaction energy 65 ± 3 kJ/mol
6. CSC(C)C(S)=C(C)C; activation energy 309 ± 9 kJ/mol   reaction energy -11 ± 3 kJ/mol